Calculated reaction path (gas phase, no zero-point energy; ±3 kJ/mol)

C=C[C@]1(F)ON=CC[C@H]1NO → O=N[C@@H]1CC=C(F)[C@H](NO)C1 ([3,3] sigmatropic shift)

Reactant (Å):
C -1.45 -0.55 2.07
C -0.13 -0.56 1.94
C 0.63 -0.75 0.66
F 1.10 -2.04 0.65
O 1.83 0.01 0.69
N 1.69 1.40 0.55
C 0.63 1.83 -0.02
C -0.49 1.02 -0.60
C -0.13 -0.46 -0.62
N 0.73 -0.84 -1.74
O 0.08 -0.40 -2.94
H -1.91 -0.45 3.04
H -2.11 -0.64 1.22
H 0.51 -0.47 2.81
H 0.60 2.91 -0.10
H -1.40 1.21 -0.03
H -0.68 1.35 -1.63
H -1.02 -1.08 -0.67
H 1.58 -0.28 -1.69
H 0.05 -1.21 -3.46

Transition state (Å), 185 kJ/mol above it:
C -0.81 0.32 1.94
C 0.11 -0.73 1.87
C 0.54 -1.06 0.61
F 1.46 -2.00 0.45
O 1.85 0.49 0.51
N 1.28 1.56 0.97
C 0.03 1.66 0.51
C -0.35 0.89 -0.72
C -0.23 -0.67 -0.61
N 0.39 -1.28 -1.78
O -0.31 -0.75 -2.92
H -0.95 0.83 2.88
H -1.66 0.34 1.28
H 0.76 -0.97 2.70
H -0.49 2.57 0.77
H -1.36 1.15 -1.03
H 0.33 1.20 -1.51
H -1.23 -1.09 -0.52
H 1.33 -0.89 -1.86
H -0.56 -1.55 -3.39

Product (Å), at +21 kJ/mol:
C -0.50 0.64 1.90
C -0.15 -0.81 1.78
C -0.04 -1.42 0.61
F 0.24 -2.74 0.57
O 1.90 1.42 -0.25
N 1.21 1.81 0.66
C -0.22 1.41 0.60
C -0.68 0.66 -0.64
C -0.25 -0.82 -0.74
N 0.94 -1.07 -1.57
O 0.62 -0.60 -2.89
H 0.07 1.11 2.71
H -1.55 0.75 2.16
H -0.02 -1.39 2.68
H -0.73 2.37 0.66
H -1.77 0.70 -0.64
H -0.35 1.17 -1.54
H -1.05 -1.38 -1.23
H 1.66 -0.42 -1.27
H 0.79 -1.38 -3.43

Bond lengths, start to saddle to product (Å; atoms in order): C3-O5 1.42, 2.03, 3.54; C1-C7 3.79, 2.13, 1.53